[R]CC(=O)F with vinyl alcohol (addition): calculated barriers against R (gas phase, no zero-point energy; relative to separate molecules; lowest routes found; machine-learned potential, ±0.7 kcal/mol)

R = fluoro: C=CO.O=C(F)CF → CC(O)O/C(F)=C\F

barrier, reaction energy (kcal/mol)
formyl: 29, -7
methoxymethyl: 33, 1
trifluoromethoxy: 38, 2
fluoro: 40, 4
isopropyl: 41, 4